Computed reactions and their energies (gas phase, electronic energies; reactants and products apart; closed-shell steps only; machine-learned potential)

Reactions of COC(=O)SC.OC1NC=C1P
* COC(=O)N1C=C(P)C1O.CS, energy change -20 ± 4 kJ/mol
* CO[C@@H](O[C@@H]1N[C@@H](O)C1=P)SC, energy change +39 ± 4 kJ/mol
* CO[C@@](O)(SC)[C@@H]1NC(O)=C1P, energy change -13 ± 4 kJ/mol


Reactions of COCBr.CS
* Br.COCSC, energy change -9 ± 2 kJ/mol


Reactions of CCBr
* Br.C=C, energy change +99 ± 1 kJ/mol
* C=CBr.[H][H], energy change +168 ± 1 kJ/mol


Reactions of C=C(Br)N=C=NSN1CC1
* N#C/N=C(/Br)CSN1CC1, energy change -65 ± 3 kJ/mol
* N#C/N=C(\Br)CSN1CC1, energy change -66 ± 3 kJ/mol
* Br.C#CN=C=NSN1CC1, energy change +164 ± 3 kJ/mol
* C=C(Br)N=C=NS/N=C/C, energy change -77 ± 3 kJ/mol
* C=C(Br)NC1=NSN2CC12, energy change -94 ± 3 kJ/mol
* Br/C=C\N=C=NSN1CC1, energy change +4 ± 3 kJ/mol


Reactions of CC1CC(O)=C=NS1
* CC1CC(=O)C=NS1, energy change -197 ± 2 kJ/mol


Reactions of CC(=O)O.N#CCCBr
* CC(=O)OC(=N)CCBr, energy change -12 ± 3 kJ/mol
* CC(O)(O)N=C=CCBr, energy change +116 ± 3 kJ/mol
* CC(=O)/N=C(\O)CCBr, energy change -40 ± 3 kJ/mol
* CC(=O)C(C#N)CBr.O, energy change +52 ± 3 kJ/mol
* N=C(CCBr)CC(=O)O, energy change -22 ± 3 kJ/mol


Reactions of N#CCBr.O=CO
* N=C(CBr)OC=O, energy change -16 ± 2 kJ/mol
* OC(O)N=C=CBr, energy change +113 ± 2 kJ/mol
* O=C/N=C(\O)CBr, energy change -42 ± 2 kJ/mol
* Br.N#CCOC=O, energy change +26 ± 2 kJ/mol
* N#CC(Br)C(O)O, energy change -4 ± 2 kJ/mol


Reactions of C=C(S)NN.N#COC(N)=O
* C/C(S)=N/N.N=C=O.N=C=O, energy change -105 ± 3 kJ/mol
* C=C(S)N(N)C(N)(O)OC#N, energy change +15 ± 3 kJ/mol


Reactions of C=COC.OCCCBr
* COC(Br)CCCCO, energy change -100 ± 3 kJ/mol
* COCCOCCCBr, energy change -44 ± 3 kJ/mol
* COCCC(Br)CCO, energy change -90 ± 3 kJ/mol


Reactions of C=[N+]=[N-].NCBr
* N#N.[CH2-][NH2+]CBr, energy change +11 ± 2 kJ/mol
* N=NCNCBr, energy change -30 ± 2 kJ/mol


Reactions of C=CSC(=C\C)/C(O)=C\O
* C/C=C1\SCCC(O)C1=O, energy change -148 ± 3 kJ/mol


Reactions of CC(=S)NCCO
* C/C(S)=N\CCO, energy change +49 ± 2 kJ/mol
* CC1(S)NCCO1, energy change +30 ± 2 kJ/mol
* C=C(S)NCCO, energy change +86 ± 2 kJ/mol
* C=CNC(C)=S.O, energy change +45 ± 2 kJ/mol
* CC1NCCOS1, energy change +88 ± 2 kJ/mol
* C.OCCN=C=S, energy change +57 ± 2 kJ/mol